Calculated barriers (gas phase, no zero-point energy; relative to separate molecules; machine-learned potential)

C/C=C\c1ccncc1.CS

| product | barrier (kcal/mol) |
|---|---|
| CCC(SC)c1ccncc1 | 45.1 ± 0.8 |
| CSC(C)/C=C1\C=CN=CC1 | 59.7 ± 2.1 |

---

C/C=C/CCl.CS

| product | barrier (kcal/mol) |
|---|---|
| CCC(CCl)SC | 45.2 ± 0.5 |
| C/C=C/C.C=S.Cl | 64.9 ± 0.5 |

---

C/C=C/P(C)C.CS

| product | barrier (kcal/mol) |
|---|---|
| CSC(C)CP(C)C | 44.9 ± 0.6 |
| CCC(SC)P(C)C | 45.2 ± 0.6 |
| CCC(CS)P(C)C | 86.4 ± 0.6 |

---

C/C=C/c1ccc(Cl)cc1.CS

| product | barrier (kcal/mol) |
|---|---|
| CCC(SC)c1ccc(Cl)cc1 | 42.6 ± 0.9 |
| C/C=C/[C@H]1C=C[C@](Cl)(SC)C=C1 | 51.1 ± 0.8 |
| CSC(C)Cc1ccc(Cl)cc1 | 51.2 ± 0.8 |
| CCC(CS)c1ccc(Cl)cc1 | 93.1 ± 0.9 |

---

C=C(C)B(O)O.CS

| product | barrier (kcal/mol) |
|---|---|
| C=C(C)B(O)SC.O | 32.1 ± 0.6 |
| CSC(C)(C)B(O)O | 42.1 ± 0.6 |
| CSCC(C)B(O)O | 45.8 ± 0.6 |

---

C=C(C)c1ccncc1.CS

| product | barrier (kcal/mol) |
|---|---|
| CSC(C)(C)c1ccncc1 | 40.1 ± 2.1 |
| C=[SH+].CC(C)=C1C=C[N-]C=C1 | 52.6 ± 2.1 |
| CSCC(C)c1ccncc1 | 54.5 ± 0.8 |
| C=C(C)C1(SC)C=CN=CC1 | 56.1 ± 2.1 |
| C=C(C)C1=CC(CS)N=CC1 | 65.6 ± 0.8 |
| C=C(C)C1=CCN=CC1CS | 69.2 ± 0.8 |

---

C=CC.CS

| product | barrier (kcal/mol) |
|---|---|
| CSC(C)C | 43.9 ± 0.4 |
| CCCSC | 47.3 ± 0.4 |
| CC(C)CS | 62.6 ± 2.0 |
| CCC(C)S | 80.5 ± 0.4 |
| CCCCS | 91.2 ± 0.5 |

---

C=C(C)c1ccc(C(F)(F)F)cc1.CS

| product | barrier (kcal/mol) |
|---|---|
| CSC/C(C)=C1/C=CC(C(F)(F)F)=CC1 | 43.3 ± 1.1 |
| CSC/C(C)=C1\C=CC(C(F)(F)F)=CC1 | 59.6 ± 2.3 |